Calculated reactions, lowest barriers found (gas phase, electronic energies; reactants and products apart; closed-shell steps only)

C#CCC(=O)CN[N+](=O)[O-]
1. C#CCC(=O)C/N=[N+](\[O-])O; barrier 42.4 ± 0.7 kcal/mol, reaction energy 9.3 ± 0.7 kcal/mol  ([1,3] hydrogen shift)
2. C#CCC(=O)C=N.O=NO; barrier 48.3 ± 0.7 kcal/mol, reaction energy 4.0 ± 0.7 kcal/mol
3. C#CCC(=O)ON=O.C=N; barrier 62.1 ± 0.7 kcal/mol, reaction energy 5.8 ± 0.7 kcal/mol
4. C#CCC(=O)CO[N+](=N)[O-]; barrier 76.6 ± 0.7 kcal/mol, reaction energy 16.8 ± 0.7 kcal/mol  ([1,3] shift of a group)


F/C(=C/OCNP)CBr
1. C=NP.O=CC(F)CBr; barrier 42.0 ± 0.7 kcal/mol, reaction energy 13.6 ± 0.7 kcal/mol
2. C=NP.O/C=C(/F)CBr; barrier 49.3 ± 0.7 kcal/mol, reaction energy 21.9 ± 0.6 kcal/mol


C=C(C)N1CONC(C)C1=C
1. C=C([CH2-])[NH+]1CONC(C)C1=C; barrier 73.3 ± 0.8 kcal/mol, reaction energy 63.6 ± 0.8 kcal/mol  ([1,3] hydrogen shift)


O=C(Cc1ccncc1)Cc1cccs1
1. O/C(=C/c1ccncc1)Cc1cccs1; barrier 65.4 ± 1.1 kcal/mol, reaction energy 9.0 ± 1.1 kcal/mol  ([1,3] hydrogen shift)
2. O=C(Cc1cccs1)[C@@H]1[C@H]2C=CN=C[C@H]21; barrier 80.7 ± 2.3 kcal/mol, reaction energy 31.6 ± 1.1 kcal/mol


NCCCON.O=C1CN=N1
1. NOCCCNC1(O)CN=N1; barrier 20.2 ± 0.8 kcal/mol, reaction energy -13.4 ± 0.8 kcal/mol  (addition)


CC1COC(CN)=N1
1. CC1CN1C(=O)CN; barrier 60.3 ± 0.6 kcal/mol, reaction energy 16.3 ± 0.6 kcal/mol  ([1,3] shift of a group)
2. C[C@H]1CO[C@]2(CN2)N1; barrier 61.3 ± 0.6 kcal/mol, reaction energy 28.8 ± 0.6 kcal/mol
3. CC(C)=NC(=O)CN; barrier 66.5 ± 0.6 kcal/mol, reaction energy -2.0 ± 0.6 kcal/mol
4. C=N.[C-]#[N+]C(C)CO; barrier 72.6 ± 0.6 kcal/mol, reaction energy 46.2 ± 0.6 kcal/mol
5. CC1CO/C(=C\N)N1; barrier 75.7 ± 0.6 kcal/mol, reaction energy 14.6 ± 0.6 kcal/mol  ([1,3] hydrogen shift)
6. CC(CO)N=C=CN; barrier 81.3 ± 0.6 kcal/mol, reaction energy 34.9 ± 0.6 kcal/mol